Easiest computed reactions found for CC(=O)NC(F)F, by partner (electronic energies, gas phase; reactants and products apart; closed-shell steps only; ±3 kJ/mol)

formic acid: CC(O)(NC(F)F)OC=O, barrier 49 kJ/mol, ΔE 12 kJ/mol
boron trifluoride: CC(=O)N(B(F)F)C(F)F.F, barrier 142 kJ/mol, ΔE 70 kJ/mol
cyclopentadiene: C[C@]1(NC(F)F)O[C@@H]2C=C[C@H]1C2, barrier 147 kJ/mol, ΔE 29 kJ/mol
methanol: COC(C)(O)NC(F)F, barrier 154 kJ/mol, ΔE 6 kJ/mol
silane: CC(NC(F)F)O[SiH3], barrier 161 kJ/mol, ΔE -106 kJ/mol
pyrrole: C/C(=N/C(F)F)OC1CC=CN1, barrier 183 kJ/mol, ΔE 88 kJ/mol
isoprene: C=CC(C)(C)OC(=C)NC(F)F, barrier 187 kJ/mol, ΔE 58 kJ/mol
phosphine: CC(O)(P)NC(F)F, barrier 218 kJ/mol, ΔE 21 kJ/mol
1-methoxybutadiene: C=C=C[C@H](OC)O[C@@H](C)NC(F)F, barrier 269 kJ/mol, ΔE 94 kJ/mol